Calculated relative energies of isomers, kcal/mol (electronic energies, gas phase; best shapes found)

C/C=C\C(C)(F)C=S < CC[C@@H]1C(=S)[C@]1(C)F < CCC1=C(S)C1(C)F
0.0, 15.1 ± 0.6, 16.9 ± 0.6

CCC(=N)C(O)=S < CC/C(C=S)=N\O < CC/C(C=S)=[NH+]/[O-] < CCC(=C=S)NO < CCC1=C(S)ON1 < CCC(C#[S+])N[O-]
0.0, 40.1 ± 0.5, 49.2 ± 0.5, 62.9 ± 0.5, 67.6 ± 0.5, 85.9 ± 0.5

C=C(/C=C\C)/N=C/CBr < C/C=C\C1=NC(CBr)C1 < C=C(/C=C\C)/N=C\CBr
0.0, 0.3 ± 0.6, 2.2 ± 0.6

CN[SiH](Br)C1CC1 < CC/C(=N\C)[SiH2]Br < CNC1([SiH2]Br)CC1 < C[NH2+]C1([SiH-]Br)CC1 < CNC1(CBr)C[SiH2]1 < C[NH2+]C1([SiH2]Br)[CH-]C1
0.0, 21.0 ± 0.5, 31.0 ± 0.5, 64.9 ± 0.5, 66.4 ± 0.5, 92.5 ± 0.5

C=C1CCCC1NO < C=C[C@@H]1NOC[C@@H]1C < C=CC(NO)C(=C)C < C=CC1NOC1(C)C < C[C@@]12CC[C@@H]1[C@@H]2NO
0.0, 10.0 ± 0.6, 16.9 ± 0.6, 20.6 ± 0.6, 27.3 ± 0.6

C=C1N2CNC=C2[SiH]1C < C=N[C@@]12C[C@@H]1C(=N)[Si@@H]2C < C=NC(=C)[Si@@H](C)[C@@H]1C=N1 < C=NC(=C)[SiH](C)C1=CN1 < C=C1[N-]C[C@@H]2[NH+]=C2[Si@H]1C < C=[N+]=C(C)[SiH](C)C1=C[N-]1
0.0, 7.9 ± 0.6, 22.8 ± 0.6, 46.5 ± 0.6, 56.4 ± 2.1, 64.8 ± 0.8

C=C(C(F)Cl)C(C)(C)N < CC(C)(N)/C(=C/F)CCl < CC1(C)NC1(CF)CCl
0.0, 0.2 ± 0.6, 8.2 ± 0.6

N[C@@H]1C[C@@H](F)C(=O)[C@H]1F < N[C@@H]1C[C@@H](F)C(O)=C1F < N[C@@H]1CC(F)=C(O)[C@H]1F < O[C@]12N[C@H](C[C@H]1F)[C@@H]2F < N=CCC(F)/C(O)=C\F
0.0, 3.5 ± 0.6, 4.5 ± 0.6, 16.4 ± 0.6, 19.6 ± 0.6

BC/C=C(/F)C1C=NC(=C)S1 < C=C=NC1[BH2-]CC=C(F)C1=[SH+] < BC/C=C(F)\C(S)=C\N=C=C < BC/C=C(/F)C(S)/C=N\C#C
0.0, 26.3 ± 0.8, 27.7 ± 0.8, 43.1 ± 0.8

O=C=NC1=C(CO)NC(F)S1 < N#COC1=C(CO)NC(F)S1 < N#COC(=S)C(CO)/N=C\F < N#CO[C@@H]1S[C@@H](F)N[C@]12CO2
0.0, 35.1 ± 0.8, 40.4 ± 0.8, 41.2 ± 0.8